Easiest reactions found, calculated (electronic energies, gas phase; relative to separate molecules; products apart, ions in contact; from a machine-learned potential)

reaction, reaction energy, barrier (kcal/mol)
O=C(Cl)C1=NCCSO1 -> C=NC(=O)C(=O)Cl.C=S | 24 ± 1 | 39 ± 1
O=C(Cl)C1=NCCSO1 -> O=C(Cl)C(=O)NCC=S | -19 ± 1 | 62 ± 2
O=C(Cl)C1=NCCSO1 -> Cl.O=C=C1N=CCSO1 | 37 ± 1 | 69 ± 1
C1C[C@H]2N[C@@H]12.FC1C=C(Cl)S1 -> Cl.F[C@@H]1C=C(N2[C@@H]3CC[C@@H]32)S1 | -10 ± 1 | 29 ± 1
N#C/C(C(=O)F)=[N+]1[BH-]=C/1 -> N#CC1=C(F)OBC=N1 | -39 ± 1 | 36 ± 1
C[C@@H](CC=S)[C@@H]1[BH2-][NH2+]1 -> C=CC1[BH2-][NH2+]1.C=CS | 26 ± 1 | 45 ± 1
C[C@@H](CC=S)[C@@H]1[BH2-][NH2+]1 -> CC(CBN)CC=S | -38 ± 1 | 46 ± 1
C[C@@H](CC=S)[C@@H]1[BH2-][NH2+]1 -> C[C@@H](CC=S)[C@@H]1BN1.[H][H] | 31 ± 1 | 49 ± 1
C[C@@H](CC=S)[C@@H]1[BH2-][NH2+]1 -> C/C=C1/[BH2-][NH2+]1.C=CS | 33 ± 1 | 50 ± 1
C[C@@H](CC=S)[C@@H]1[BH2-][NH2+]1 -> C[C@@H](/C=C\S)[C@@H]1[BH2-][NH2+]1 | 1 ± 1 | 66 ± 1
FC[C@@H]1[C@H]2C[C@@]12Cl -> C=C(Cl)/C=C/CF | -30 ± 1 | 41 ± 1
FC[C@@H]1[C@H]2C[C@@]12Cl -> C=C/C(Cl)=C\CF | -28 ± 1 | 42 ± 1
FC[C@@H]1[C@H]2C[C@@]12Cl -> FCC(Cl)C1=CC1 | 5 ± 1 | 64 ± 2
FC[C@@H]1[C@H]2C[C@@]12Cl -> F[C@@H]1C[C@@H]2C[C@@]21Cl | -19 ± 1 | 64 ± 1
FC[C@@H]1[C@H]2C[C@@]12Cl -> C=C[C@@]1(Cl)C[C@H]1F | -16 ± 1 | 74 ± 1
CC1=NCCO1.N#COC#CO -> CC1=[NH+]CCO1.N#COC#C[O-] | -16 ± 1 | -14 ± 1
CC1=NCCO1.N#COC#CO -> CC1(C(O)=C=O)OCCN1C#N | -63 ± 1 | 13 ± 1
CC1=NCCO1.N#COC#CO -> COC#COC#N.[C]1NCCO1 | 42 ± 1 | 85 ± 1